Computed reactions and their energies (electronic energies, gas phase; closed-shell steps only; from a machine-learned potential, ±0.6 kcal/mol)

COP(=O)(/C=C\Cl)OC

| product | reaction energy (kcal/mol) | kind |
|---|---|---|
| COP(O)(=C=CCl)OC | 43.1 | [1,3] hydrogen shift |
| COP1(O)(/C=C\Cl)CO1 | 48.1 |  |